Easiest reactions found, calculated (electronic energies, gas phase; products apart; machine-learned potential, ±0.6 kcal/mol)

product, reaction energy, barrier (kcal/mol)

OC1=C(C(F)CF)CC1
F.O=C1CC/C1=C/CF	1.2	32.7  (loss of hydrogen fluoride)
C=C(O)C(=C)C(F)CF	-4.2	38.6  (ring opening)
F.OC1=C(/C=C/F)CC1	12.1	61.5  (loss of hydrogen fluoride)
C=C(F)C1=C(O)CC1.F	5.7	67.1  (loss of hydrogen fluoride)
O=C1CC[C@H]1[C@H](F)CF	-9.9	71.4
CCC(=C=O)C(F)CF	-8.8	77.2
CF.O=C1CC/C1=C/F	17.4	82.8  (loss of fluoromethane)